Calculated reactions and barriers (electronic energies, gas phase; products apart; closed-shell steps only)

reactant: O=C(O/[N:2]=C\C(O)=[O:3])[CH2:1]C1CC1
product: O=C1O[NH:2]C=C(O)[O:3][CH:1]1C1CC1
bonds: broken C1-H4; formed C1-O3, N2-H4
reaction energy: 1.06 ± 0.04 eV
barrier: 3.50 ± 0.09 eV

reactant: O=C(O)/C=N\OC(=O)[CH2:1][CH:2]1C[CH2:3]1
product: O=C(O)/C=N\OC(=O)/[CH:1]=[CH:2]/C[CH3:3]
bonds: broken C1-H4, C2-C3; formed C3-H4
reaction energy: -0.41 ± 0.04 eV
barrier: 3.52 ± 0.04 eV

---

reactant: N/[CH:4]=[N:3]/[O:2]C(CC1CO1)=[O:1]
product: C1OC1CC([OH:1])=[O:2].N[C:4]#[N:3]
bonds: broken O2-N3, C4-H5; formed O1-H5
reaction energy: -1.16 ± 0.03 eV
barrier: 1.80 ± 0.03 eV

reactant: N/C=N/OC(=O)C[CH:1]1[CH2:2][O:3]1
product: N/C=N/OC(=O)C[C:1]([CH3:2])=[O:3]
bonds: broken C1-H4, C2-O3; formed C2-H4
reaction energy: -1.22 ± 0.03 eV
barrier: 2.63 ± 0.09 eV

reactant: N/C=N/OC(=O)C[CH:1]1[CH2:2][O:3]1
product: N/C=N/OC(=O)C[CH2:1][CH:2]=[O:3]
bonds: broken C1-O3, C2-H4; formed C1-H4
reaction energy: -1.05 ± 0.03 eV
barrier: 2.64 ± 0.09 eV

---

reactant: C[Si](C)(C)/[CH:4]=[N:3]/[O:2]C(CC1CO1)=[O:1]
product: C1OC1CC([OH:1])=[O:2].C[Si](C)(C)[C:4]#[N:3]
bonds: broken O2-N3, C4-H5; formed O1-H5
reaction energy: -1.92 ± 0.04 eV
barrier: 0.96 ± 0.04 eV

reactant: C[Si](C)(C)/C=N/OC(=O)C[CH:1]1[CH2:2][O:3]1
product: C[Si](C)(C)/C=N/OC(=O)C[C:1]([CH3:2])=[O:3]
bonds: broken C1-H4, C2-O3; formed C2-H4
reaction energy: -1.22 ± 0.04 eV
barrier: 2.68 ± 0.10 eV

reactant: C[Si](C)(C)/C=N/OC([CH2:1]C1CO1)=[O:2]
product: C[Si](C)(C)/C=N/O/C(=[CH:1]\C1CO1)[OH:2]
bonds: broken C1-H3; formed O2-H3
reaction energy: 0.84 ± 0.04 eV
barrier: 3.06 ± 0.04 eV